Calculated reactions and barriers (electronic energies, gas phase; reactants and products apart; closed-shell steps only)

reactant: CC1=[C:1](C)CC[CH2:4][CH2:3][CH2:2]1
product: CC([CH:1](C)CC[CH:4]=[CH2:3])=[CH2:2]
bonds: broken C2-C3, C4-H5; formed C1-H5
barrier: 67.8 ± 0.4 kcal/mol
reaction energy: 18.3 ± 0.4 kcal/mol

reactant: FC(Cl)[N:2]=[CH2:1].O=C([N:4]=[NH:3])[CH:5]=[O:6]
product: O=C1[N:4]2[NH:3][CH2:1][N:2]([C@H](F)Cl)[C@H:5]1[O:6]2
bonds: formed C1-N3, N2-C5, N4-O6
barrier: 20.4 ± 0.8 kcal/mol
reaction energy: 9.6 ± 0.8 kcal/mol

reactant: F[CH:2](Cl)N=[CH2:1].N=NC(=O)[CH:3]=[O:4]
product: N=NC(=O)[CH:3]([CH2:1]/N=[C:2](\F)Cl)[OH:4]
bonds: broken C2-H5; formed C1-C3, H5-O4
barrier: 31.3 ± 0.8 kcal/mol
reaction energy: -26.8 ± 0.8 kcal/mol

reactant: C=N[CH:1](F)Cl.O=CC(=O)N=[NH:2]
product: C=N[C:1](F)(Cl)[NH2+:2]/N=C(\[O-])C=O
bonds: broken C1-H3; formed C1-N2, H3-N2
barrier: 31.7 ± 0.8 kcal/mol
reaction energy: -18.1 ± 0.8 kcal/mol

reactant: F[CH:2](Cl)N=[CH2:1].N=N[C:3](C=O)=[O:4]
product: N=N[C:3](C=O)([CH2:1]/N=[C:2](\F)Cl)[OH:4]
bonds: broken C2-H5; formed C1-C3, H5-O4
barrier: 35.0 ± 0.8 kcal/mol
reaction energy: -25.5 ± 0.8 kcal/mol

reactant: F[CH:2](Cl)N=[CH2:1].N=NC(=O)[CH:3]=[O:4]
product: N=NC(=O)[CH2:3][O:4][CH2:1]/N=[C:2](\F)Cl
bonds: broken C2-H5; formed C1-O4, H5-C3
barrier: 35.1 ± 0.8 kcal/mol
reaction energy: -17.0 ± 0.8 kcal/mol

reactant: F[CH:2](Cl)N=[CH2:1].N=N[C:3](C=O)=[O:4]
product: N=N[CH:3](C=O)[O:4][CH2:1]/N=[C:2](\F)Cl
bonds: broken C2-H5; formed C1-O4, H5-C3
barrier: 38.2 ± 0.8 kcal/mol
reaction energy: -11.3 ± 0.8 kcal/mol

reactant: C[C:1](OC[SiH3:3])=[NH:2]
product: C[CH:1]1OC[SiH2:3][NH:2]1
bonds: broken Si3-H4; formed C1-H4, N2-Si3
barrier: 47.0 ± 0.5 kcal/mol
reaction energy: -17.2 ± 0.4 kcal/mol

reactant: CC([O:2][CH2:1][SiH3])=[NH:3]
product: CC(=[O:2])[NH:3][CH2:1][SiH3]
bonds: broken C1-O2; formed C1-N3
barrier: 52.5 ± 0.4 kcal/mol
reaction energy: -18.2 ± 0.4 kcal/mol

reactant: C[C:3]([O:2][CH2:1][SiH3:5])=[NH:4]
product: C[C:3]#[N:4].[CH3:1][O:2][SiH3:5]
bonds: broken C1-Si5, O2-C3, N4-H6; formed C1-H6, O2-Si5
barrier: 65.5 ± 0.5 kcal/mol
reaction energy: -12.6 ± 0.4 kcal/mol

reactant: C[C:2](=N)[O:1]C[SiH3:3]
product: C1[O:1][SiH2:3]1.C[CH:2]=N
bonds: broken O1-C2, Si3-H4; formed O1-Si3, C2-H4
barrier: 80.0 ± 0.5 kcal/mol
reaction energy: 20.8 ± 0.4 kcal/mol

reactant: CON=[C:1]=[S:2].PN1CN[CH2:3]1
product: CO/N=[CH:1]\[S:2][CH:3]1NCN1P
bonds: broken C3-H4; formed C1-H4, S2-C3
barrier: 24.9 ± 0.7 kcal/mol
reaction energy: -26.3 ± 0.7 kcal/mol